Lowest calculated barriers found (electronic energies, gas phase; reactants and products apart; closed-shell steps only; from a machine-learned potential)

# CC/C(C)=C/F.O=C=C1OCO1

| product | barrier (eV) | reaction energy (eV) | kind |
|---|---|---|---|
| C=C(CC)C(F)C1(C=O)OCO1 | 1.33 ± 0.09 | -2.07 ± 0.04 | addition |


# CNCC(C)COC

| product | barrier (eV) | reaction energy (eV) | kind |
|---|---|---|---|
| C=C(C)COC.CN | 3.17 ± 0.02 | 0.75 ± 0.02 | loss of methylamine |
| C=O.CNCC(C)C | 3.88 ± 0.09 | 0.40 ± 0.02 | loss of formaldehyde |
| C=NC.CCCOC | 4.63 ± 0.02 | 0.85 ± 0.02 |  |
| CCC(CO)CNC | 5.01 ± 0.09 | -0.34 ± 0.02 |  |


# C/C(N)=N\O.C=C(N)C(=C)Cl

| product | barrier (eV) | reaction energy (eV) | kind |
|---|---|---|---|
| C=C(N)[C@](C)(Cl)[C@](C)(N)N=O | 1.59 ± 0.03 | -0.11 ± 0.03 | addition |
| C=C(N)[C@H](Cl)C[C@@](C)(N)N=O | 1.84 ± 0.03 | -0.21 ± 0.03 | addition |
| C=C(N)C(C)(Cl)O/N=C(\C)N | 2.15 ± 0.03 | -0.85 ± 0.03 | addition |


# C#CC1C=C(F)NS1

| product | barrier (eV) | reaction energy (eV) | kind |
|---|---|---|---|
| C#C/C=C\C(F)=[NH+]/[S-] | 1.24 ± 0.02 | 0.35 ± 0.02 | ring opening |
| C=C1[C@H]2C(F)=NS[C@@H]12 | 1.99 ± 0.02 | -0.52 ± 0.02 |  |
| C#C/C(S)=C/C(=N)F | 2.12 ± 0.09 | -0.70 ± 0.02 |  |
| C#C.Fc1ccsn1 | 2.38 ± 0.02 | -0.43 ± 0.02 | loss of acetylene |
| N=C(F)/C=C1/C=CS1 | 2.73 ± 0.03 | -1.13 ± 0.02 |  |
| C#CC(=S)CC(=N)F | 3.21 ± 0.02 | -0.51 ± 0.02 |  |


# CC1N=CNC1(O)O

| product | barrier (eV) | reaction energy (eV) | kind |
|---|---|---|---|
| CC1N=CNC1=O.O | 1.68 ± 0.02 | -0.16 ± 0.02 | loss of water |
| CC(NC=N)C(=O)O | 1.76 ± 0.02 | -0.38 ± 0.02 |  |
| CC(/N=C\N)C(=O)O | 1.78 ± 0.02 | -0.35 ± 0.02 |  |
| CC1N=CN=C1O.O | 2.38 ± 0.03 | 0.34 ± 0.02 | loss of water |
| CC/N=C\NC(=O)O | 3.40 ± 0.02 | -0.23 ± 0.02 |  |


# C#CSSC(N)=O

| product | barrier (eV) | reaction energy (eV) | kind |
|---|---|---|---|
| NC(=S)OC=C=S | 1.44 ± 0.02 | 0.26 ± 0.02 | [3,3] sigmatropic shift |
| [NH2+]=c1occ([S-])s1 | 1.44 ± 0.02 | 0.08 ± 0.02 |  |
| NC=C=S.O=C=S | 1.56 ± 0.02 | -0.14 ± 0.02 |  |
| C=C=S=S.N=C=O | 2.08 ± 0.02 | 0.91 ± 0.02 | loss of isocyanic acid |
| C#CSSC(=N)O | 2.15 ± 0.02 | 0.54 ± 0.02 | [1,3] hydrogen shift |
| C#CSS.N=C=O | 2.19 ± 0.02 | 0.71 ± 0.02 | loss of isocyanic acid |
| NC(=S)OC1=CS1 | 2.35 ± 0.02 | 1.48 ± 0.02 |  |


# CCC(=N)C#CSC(C)N

| product | barrier (eV) | reaction energy (eV) | kind |
|---|---|---|---|
| CC=N.CCC(=N)C=C=S | 1.11 ± 0.03 | 0.32 ± 0.03 |  |
| CCC(=N)C(=C=S)C(C)N | 1.39 ± 0.03 | -0.58 ± 0.03 | [1,3] shift of a group |
| CCC1=NC/1=C/SC(C)N | 4.10 ± 0.03 | 0.81 ± 0.03 |  |


# CCO[C@H](O)[C@H](O)[C@@H](C)N

| product | barrier (eV) | reaction energy (eV) | kind |
|---|---|---|---|
| CCO.C[C@@H](N)[C@@H](O)C=O | 2.06 ± 0.03 | 0.67 ± 0.03 | loss of ethanol |


# C/C=C/C/C=C(/C)O

| product | barrier (eV) | reaction energy (eV) | kind |
|---|---|---|---|
| CC[C@H]1C[C@H]1C(C)=O | 1.42 ± 0.01 | -0.22 ± 0.01 |  |
| CCC1CC=C(C)O1 | 2.32 ± 0.01 | -0.44 ± 0.01 |  |
| C=C(O)[C@H]1C[C@H]1CC | 2.57 ± 0.01 | 0.41 ± 0.01 |  |
| CC1=CCCC(C)O1 | 2.86 ± 0.01 | -0.63 ± 0.01 |  |
| C[C@H]1[C@@H]2C[C@@H]2[C@]1(C)O | 3.55 ± 0.01 | 0.64 ± 0.02 |  |
| CC#CC/C=C/C.O | 4.72 ± 0.02 | 1.27 ± 0.01 | loss of water |


# CCC(=C(C)C)C(C)O

| product | barrier (eV) | reaction energy (eV) | kind |
|---|---|---|---|
| C=C(C)/C(=C/C)CC.O | 2.74 ± 0.02 | 0.42 ± 0.02 | loss of water |
| C=CC(CC)=C(C)C.O | 2.90 ± 0.02 | 0.47 ± 0.02 | loss of water |
| C.CCC(C=O)=C(C)C | 3.77 ± 0.02 | 0.27 ± 0.02 | loss of methane |


# C=C[C@H]1COC[C@](C)(F)O1

| product | barrier (eV) | reaction energy (eV) | kind |
|---|---|---|---|
| C=CC(F)COCC(C)=O | 3.18 ± 0.03 | 0.44 ± 0.03 |  |
| C=C/C=C/OCC(C)(O)F | 3.47 ± 0.03 | 0.24 ± 0.03 |  |
| C=CC(=C)OC(C)(F)CO | 3.55 ± 0.03 | 0.36 ± 0.03 |  |
| C=C=CCOCC(C)(O)F | 3.63 ± 0.03 | 0.95 ± 0.03 |  |
| C=CC(O)CO/C=C(/C)F | 3.85 ± 0.03 | 1.01 ± 0.03 |  |


# CC(=C=O)N1CC1C

| product | barrier (eV) | reaction energy (eV) | kind |
|---|---|---|---|
| C=CC/N=C(\C)C=O | 1.81 ± 0.03 | -0.89 ± 0.02 |  |